Lowest calculated barriers found (gas phase, no zero-point energy; relative to separate molecules; products in contact)

CCC1=CN1C.O=C1CNN1S
  C/C=C1\[C@H]([C@]2(O)CNN2S)N1C   barrier 117 ± 4 kJ/mol; ΔE -126 ± 4 kJ/mol

C/N=N\C(C)O.O=C1CC(=O)S1
  C/C(O)=N/N(C)C1(O)CC(=O)S1   barrier 174 ± 4 kJ/mol; ΔE -127 ± 4 kJ/mol
  C/N=N\[C@H](C)O[C@]1(O)CC(=O)S1   barrier 179 ± 4 kJ/mol; ΔE -17 ± 4 kJ/mol
  C=NN([C@H](C)O)[C@@]1(O)CC(=O)S1   barrier 187 ± 4 kJ/mol; ΔE -55 ± 4 kJ/mol
  C/N=N\C(C)OSC(=O)CC=O   barrier 336 ± 9 kJ/mol; ΔE 51 ± 4 kJ/mol

Cl.NC(=O)C1=CC(=O)NC1=O
  N/C(O)=C1\C(=O)NC(=O)C1Cl   barrier 37 ± 3 kJ/mol; ΔE -25 ± 3 kJ/mol
  NC(O)(Cl)C1=CC(=O)NC1=O   barrier 64 ± 3 kJ/mol; ΔE 34 ± 3 kJ/mol
  NC(=O)[C@H]1C(=O)NC(=O)[C@@H]1Cl   barrier 195 ± 3 kJ/mol; ΔE -58 ± 3 kJ/mol
  NC(=O)C1(Cl)CC(=O)NC1=O   barrier 201 ± 3 kJ/mol; ΔE -55 ± 3 kJ/mol

C=C(CC)NS.O=CC=C=S
  CC/C(CS/C=C\C=O)=N\S   barrier 80 ± 3 kJ/mol; ΔE -115 ± 3 kJ/mol
  CC/C(C)=[NH+]/S.O=CC#C[S-]   barrier 90 ± 3 kJ/mol; ΔE 46 ± 3 kJ/mol
  CCC1(NS)COC=CC1=S   barrier 129 ± 3 kJ/mol; ΔE -139 ± 3 kJ/mol
  CC/C(CC(C=O)C=S)=N\S   barrier 173 ± 3 kJ/mol; ΔE -112 ± 3 kJ/mol
  CC/C(COCC=C=S)=N/S   barrier 232 ± 3 kJ/mol; ΔE -19 ± 3 kJ/mol